Isomers, calculated energies in kcal/mol (electronic energies, gas phase; best shapes found; ±0.6 kcal/mol)

CS[C@H](C)N(PS)[C@H](F)S  0.0
CSC(C)[NH+](P[S-])C(F)S  14.8
CSC(C)[NH+](PS)C(F)[S-]  16.3

C[C@]12CO[C@](Cl)(CO1)O2  0.0
C[C@]1(C=O)OC[C@H](Cl)O1  0.8
CC1=COC(Cl)(CO)O1  3.1
C[C@H]1O[C@@]2(Cl)CO[C@@H]1O2  3.2
C=C1COC(Cl)(CO)O1  4.8
CC(=O)COC1(Cl)CO1  23.1

CNc1nncoc1=O  0.0
C/N=C1/N=NCOC1=O  29.0
CN1C2=NN1COC2=O  100.6

CC#CC/C(C=N)=C\C  0.0
C=C[C@]12C/C(=C\C)[C@H]1N2  13.6
C=C=C1C/C(=C\C)C1N  14.7
C=C=C1C[C@]2(CC)N[C@H]12  25.7

C/C=C/C(N)SC  0.0
CS/C=C/C(C)N  1.1
CSC[C@H]1N[C@@H]1C  10.7
CS/C=[C-]/C(C)[NH3+]  69.0

C=CC(=C=O)C#N  0.0
N#CC1=CCC1=O  2.1
N=C1C=CC1=C=O  27.5
N#CC1(C=O)C=C1  32.3
N#CC1=CCO[C]1  37.3